Calculated relative energies of isomers, kJ/mol (gas phase, no zero-point energy; best shapes found)

C=C/C(=C\N=C)OC  0
C=CC1(OC)C=NC1  60 ± 2
CO[C@@]12C=N[C@@H]1[C@@H]2C  132 ± 2

C=C/N=C/C/C(Cl)=N\C  0
C=CN[C@@H]1C[C@]1(Cl)N=C  54 ± 3
C=C[N-]CCC(Cl)=[N+]=C  185 ± 9

CC12N=C1COCC2=O  0
C=C(O)C1(C)N=C1C=O  5 ± 3
CC1=NC2=CO[C@@H]2[C@@H]1O  40 ± 3
CC1=C(O)COC=C=N1  53 ± 3
CC1=NC#COCC1O  172 ± 3

C[C@@H]1CCC[Si@@H]1N  0
CC1(N)CCC[SiH2]1  118 ± 2
CCC[SiH2]C(C)=N  155 ± 2

C=C(C)C#CC(C)F  0
CC(C)=C=C=C(C)F  26 ± 2
CC=C=C=C(C)CF  38 ± 2

C=C(C)C(=O)C=C=O  0
C=C1CO/C1=C/C=O  100 ± 1
CC1=C(C=C=O)OC1  131 ± 1
CC1=CO/C1=C/C=O  131 ± 1
CC12COC1=CC2=O  247 ± 1
C=C1COC12C=C2O  283 ± 2
CC1=CO/C1=C\[C]O  359 ± 1